Isomers, calculated energies in kcal/mol (gas phase, electronic energies; best shapes found; from a machine-learned potential, ±0.6 kcal/mol)

| isomer | energy |
|---|---|
| CC(F)/C=C\C=O | 0.0 |
| C/C(F)=C\C=C/O | 3.4 |
| C[C@]1(F)C[C@@H]1C=O | 5.2 |
| O/C=C\[C@H]1C[C@@H]1F | 18.5 |

| isomer | energy |
|---|---|
| O[SiH]1OCCCCCO1 | 0.0 |
| OCC1CCC[Si]1(O)O | 10.2 |
| OC[C@H]1CCCO[Si@@H]1O | 28.2 |
| C=CCC(CO)[SiH](O)O | 36.1 |
| [O-][SiH]1OCCCCC[OH+]1 | 45.8 |
| O=[SiH]OCCCCCO | 60.3 |
| O=CCCC(CO)[SiH2]O | 72.8 |

| isomer | energy |
|---|---|
| CC(Cl)(C=C=N)CC(O)O | 0.0 |
| CC(=C=C(N)Cl)CC(O)O | 8.3 |
| CC(Cl)(C#CN)CC(O)O | 13.1 |
| C[C@]1(Cl)C[C@H](O)O[C@H]1[C]N | 13.5 |

| isomer | energy |
|---|---|
| CC(C)(C)C1=CC(=O)OC1([O-])F | 0.0 |
| CC(C)(C)C1(F)C=C([O-])OC1=O | 2.9 |
| CC(C)(C)C1=C([O-])OC(=O)C1F | 4.7 |

| isomer | energy |
|---|---|
| C=C(S)/C(Cl)=C/N[SiH3] | 0.0 |
| C/C(S)=C(Cl)\C=N/[SiH3] | 5.3 |
| [SiH3]/N=C/C/C(S)=C/Cl | 5.8 |
| [SiH3]NC1CC(S)=C1Cl | 10.6 |
| CC(N[SiH3])C(Cl)=C=S | 11.9 |
| [SiH3]N[C@H]1C[C@@]1(Cl)C=S | 13.1 |
| [SiH3][NH2+]C1CC([S-])=C1Cl | 44.6 |

| isomer | energy |
|---|---|
| C=C=C(C)C(=N)CC=O | 0.0 |
| C#C/C(C)=C(\N)CC=O | 1.8 |
| C#CC1(C)OCCC1=N | 6.3 |
| C#CC(=C)C(=N)CCO | 12.1 |
| C#CC(C)(O)C(=N)C=C | 15.4 |